Easiest reactions found, calculated (gas phase, no zero-point energy; relative to separate molecules; from a machine-learned potential)

reactant: SN1CCSC1.S[C@@]12O[C@]1(S)P2
product: S[C-]1OC1(S)P[N+]1(S)CCSC1
reaction energy: 108 ± 4 kJ/mol
barrier: 111 ± 4 kJ/mol

reactant: C=C=C1C(C)=CN1C
product: C=C=C=C(C)/C=N/C
reaction energy: -64 ± 2 kJ/mol
barrier: 114 ± 2 kJ/mol

reactant: C=C=C1C(C)=CN1C
product: C=N/C=C(/C)C#CC
reaction energy: -94 ± 2 kJ/mol
barrier: 191 ± 2 kJ/mol

reactant: C=C=C1C(C)=CN1C
product: C=C=CN(C)C#CC
reaction energy: 32 ± 2 kJ/mol
barrier: 233 ± 2 kJ/mol

reactant: C=C=C1C(C)=CN1C
product: C=C(C)C1=NC=C1C
reaction energy: -12 ± 2 kJ/mol
barrier: 313 ± 9 kJ/mol

reactant: C=C=C1C(C)=CN1C
product: C=C[C-]1C(=C)C=[N+]1C
reaction energy: 57 ± 9 kJ/mol
barrier: 315 ± 2 kJ/mol

reactant: C#CNB(C)CN
product: C=C=[NH+]/[B-](C)=C/N
reaction energy: 117 ± 9 kJ/mol
barrier: 189 ± 2 kJ/mol

reactant: C#CNB(C)CN
product: C=C=[NH+][B-]1(C)CN1
reaction energy: 110 ± 2 kJ/mol
barrier: 250 ± 9 kJ/mol

reactant: C#CNB(C)CN
product: C=C1NCB(C)N1
reaction energy: -172 ± 2 kJ/mol
barrier: 323 ± 9 kJ/mol

reactant: C#CNB(C)CN
product: C=C=NB(C)CN
reaction energy: -42 ± 2 kJ/mol
barrier: 358 ± 2 kJ/mol

reactant: CP[C@@H](Br)[C@H](F)CCl
product: C[PH](Br)=CC(F)CCl
reaction energy: 26 ± 2 kJ/mol
barrier: 201 ± 2 kJ/mol